Calculated barriers (gas phase, no zero-point energy; relative to separate molecules; ±0.8 kcal/mol)

**CN1CNSC1.FC(=S)C1=CN1**
  CN1CSN[C@@H]1[C@H]1N/C1=C(\F)S   barrier 43 kcal/mol